Calculated reactions (gas phase, no zero-point energy; closed-shell steps only; ±3 kJ/mol)

NOCCC/C(S)=[C:1](\[F:2])[SH:3]>>NOCCCC(S)=[C:1]=[S:3].[FH:2]
broken C1-F2, S3-H4; formed F2-H4
activation energy 217 kJ/mol

NOCCC/C([SH:1])=[C:2](\F)S>>NOCCCC(=[S:1])[CH:2](F)S
broken S1-H3; formed C2-H3
activation energy 237 kJ/mol

NOCC[CH2:1]/[C:2](=C(\F)S)[SH:3]>>NOCC[CH:1]=[C:2]=C(F)S.[SH2:3]
broken C1-H4, C2-S3; formed S3-H4
activation energy 386 kJ/mol